Easiest reactions found, calculated (gas phase, electronic energies; products apart; closed-shell steps only; machine-learned potential, ±0.5 kcal/mol)

O=C(O)NO

| product | barrier (kcal/mol) | reaction energy (kcal/mol) | kind |
|---|---|---|---|
| NO.O=C=O | 41.2 | -2.0 | loss of carbon dioxide |
| ON=C(O)O | 50.8 | +9.7 | [1,3] hydrogen shift |
| OC1(O)NO1 | 57.1 | +26.9 |  |
| O.O=C=[NH+][O-] | 57.8 | +67.8 | loss of water |
| O.O=C=NO | 58.2 | +31.1 | loss of water |

C#CCN(OC)C(=O)O

| product | barrier (kcal/mol) | reaction energy (kcal/mol) | kind |
|---|---|---|---|
| C#CCNOC.O=C=O | 43.0 | -1.3 | loss of carbon dioxide |
| C=C=CO/C(O)=N/OC | 51.9 | +18.2 | [3,3] sigmatropic shift |
| C#CCN=C(O)O.C=O | 52.8 | -7.8 | loss of formaldehyde |

O=CNC(=O)O

| product | barrier (kcal/mol) | reaction energy (kcal/mol) | kind |
|---|---|---|---|
| O=C(O)/N=C/O | 47.5 | +13.7 | [1,3] hydrogen shift |
| NC=O.O=C=O | 55.0 | -2.5 | loss of carbon dioxide |
| O.O=C=NC=O | 62.1 | +27.6 | loss of water |

CN(C)N(C#N)C(=O)O

| product | barrier (kcal/mol) | reaction energy (kcal/mol) | kind |
|---|---|---|---|
| CN(C)N=C=N.O=C=O | 43.9 | +1.7 | loss of carbon dioxide |
| CN(C)NC#N.O=C=O | 44.9 | -4.9 | loss of carbon dioxide |
| C=NC.N=C=NC(=O)O | 46.1 | +0.5 |  |
| C=NC.N#CN=C(O)O | 54.0 | +2.4 |  |
| CN1CN[C]N1C(=O)O | 63.9 | +14.7 |  |